Loss of hydrogen sulfide: 12 computed examples (gas phase, electronic energies; products apart; closed-shell steps only; ±3 kJ/mol)

(reaction energy, barrier; kJ/mol)
CCC[C@@](C)(S)[C@H](C)F → CCC/C(C)=C(/C)F.S: 81, 293
C=C(N(C)OCC)C(O)(S)S → C=C(C(O)=S)N(C)OCC.S: 1, 153
C=C(S)CC(C)(C)C → C=C=CC(C)(C)C.S: 133, 336
CCC#CCSCC(N)S → CCC#CCSCC=N.S: 69, 179
C=C(S)C[C@@](C)(CC)[C@@H](C)Cl → C#CC[C@@](C)(CC)[C@@H](C)Cl.S: 132, 355
C=NC(=S)[C@@H](F)[C@@H](N)S → C=NC(=S)C(F)C=N.S: 83, 193
C[C@@H](S)C[C@@H]1OCS1 → C/C=C/C1OCS1.S: 86, 283
C=C(S)CC(C)(C)C → C#CCC(C)(C)C.S: 133, 348
CN[C@@]1(C#N)O[C@H]1S → C/N=C(\C#N)C=O.S: -15, 92
C=C1NC(S)NC1(CC)CC → C=C1NC=NC1(CC)CC.S: 16, 99
C=NC(=S)[C@@H](F)[C@@H](N)S → C=NC(=S)/C(F)=C\N.S: 41, 206
CCC[C@@](C)(S)[C@H](C)F → C=C(CCC)C(C)F.S: 91, 284